Loss of fluoromethane: 4 computed examples (gas phase, electronic energies; products apart; closed-shell steps only; machine-learned potential, ±2 kJ/mol)

reaction energy in kJ/mol
CSC(F)(F)Cl>>CF.FC(=S)Cl  101
O=C[N+]1(CF)[BH2-]C1>>BCN=C=O.CF  60
C=C([SiH2]C)C(C)OCF>>C=C([SiH2]C)C(C)=O.CF  26
CCC(F)(CO)NC>>CCC(=N)CO.CF  90